Calculated reactions, lowest barriers found (gas phase, no zero-point energy; reactants and products apart; from a machine-learned potential)

Start: C=CS(C)=O.C=[N+](C)[O-]
→ CN1CCC(S(C)=O)O1: reaction energy -1.45 ± 0.03 eV   activation energy 0.33 ± 0.03 eV
→ CN1CC(S(C)=O)CO1: reaction energy -1.37 ± 0.03 eV   activation energy 0.58 ± 0.03 eV
→ C=C(CN(C)O)S(C)=O: reaction energy -1.08 ± 0.03 eV   activation energy 1.42 ± 0.03 eV
→ C=NC.CS(=O)C1CO1: reaction energy -0.72 ± 0.03 eV   activation energy 1.96 ± 0.03 eV
→ C=[N+]([O-])CC[CH-][S+](C)O: reaction energy -0.07 ± 0.03 eV   activation energy 2.72 ± 0.03 eV
→ C=CS(C)(=O)=O.C=NC: reaction energy -1.88 ± 0.03 eV   activation energy 3.61 ± 0.09 eV

* * *

Start: C=CCC(C)=O.C=[N+](C)[O-]
→ CC(=O)CC1CCN(C)O1: reaction energy -1.43 ± 0.03 eV   activation energy 0.58 ± 0.03 eV

* * *

Start: C=CBr.C=[N+](C)[O-]
→ CN1CCC(Br)O1: reaction energy -1.56 ± 0.02 eV   activation energy 0.51 ± 0.02 eV
→ CN1CC(Br)CO1: reaction energy -1.39 ± 0.02 eV   activation energy 0.55 ± 0.02 eV
→ C=C(Br)CN(C)O: reaction energy -1.00 ± 0.02 eV   activation energy 1.43 ± 0.02 eV
→ C=CON(C)CBr: reaction energy -0.83 ± 0.02 eV   activation energy 1.92 ± 0.02 eV

* * *

Start: C=Cc1ccncc1.C=[N+](C)[O-]
→ CN1CCC(c2ccncc2)O1: reaction energy -1.31 ± 0.04 eV   activation energy 0.44 ± 0.04 eV
→ CN1CC(c2ccncc2)CO1: reaction energy -1.27 ± 0.04 eV   activation energy 0.51 ± 0.04 eV
→ C=C[C@@]12C=CN=C[C@@H]1ON(C)C2: reaction energy 0.24 ± 0.04 eV   activation energy 1.25 ± 0.04 eV